Lowest calculated barriers found (electronic energies, gas phase; reactants and products apart; closed-shell steps only; from a machine-learned potential)

From CSC(N)(F)C=N

| product | barrier (kcal/mol) | reaction energy (kcal/mol) |
|---|---|---|
| CSC(=N)C=N.F | 37.8 ± 0.5 | 7.4 ± 0.5 |
| C=S.N/C=C(\N)F | 41.0 ± 0.5 | 33.0 ± 0.5 |
| C=S.N/C=C(/N)F | 42.8 ± 0.5 | 32.6 ± 0.5 |
| CS.N=CC(=N)F | 50.2 ± 0.5 | 17.1 ± 0.5 |
| CF.N=CC(N)=S | 76.0 ± 0.5 | 7.5 ± 0.5 |

* * *

From C=NP(S)CNC

| product | barrier (kcal/mol) | reaction energy (kcal/mol) |
|---|---|---|
| C=[NH+]P([S-])CNC | 30.2 ± 0.5 | 8.0 ± 0.5 |
| C/N=P/S.C=NC | 44.8 ± 0.5 | 25.4 ± 0.5 |
| C=N.CN/C=P/S | 60.9 ± 0.5 | 27.9 ± 0.5 |

* * *

From C=C(O)Br.CC(Cl)C1=NN1

| product | barrier (kcal/mol) | reaction energy (kcal/mol) |
|---|---|---|
| CC(Cl)C1(CC(=O)Br)NN1 | 6.6 ± 0.7 | -55.1 ± 0.7 |
| C=C(Br)OC1(C(C)Cl)NN1 | 29.6 ± 0.7 | -28.0 ± 0.7 |
| C/C(Cl)=C1/NN1C(C)(O)Br | 31.7 ± 0.8 | -29.5 ± 0.7 |

* * *

From OCC1CCOCC1

| product | barrier (kcal/mol) | reaction energy (kcal/mol) |
|---|---|---|
| C=C1CCOCC1.O | 73.1 ± 0.3 | 10.2 ± 0.3 |
| C=CC(CO)CCO | 83.4 ± 0.3 | 12.8 ± 0.3 |
| CCC(CO)CC=O | 93.3 ± 2.0 | 0.5 ± 0.3 |
| C1CCOCC1.C=O | 98.7 ± 0.3 | 20.0 ± 0.3 |
| C[C@H]1OCC[C@H]1CO | 105.2 ± 0.3 | 2.3 ± 0.3 |
| OC1CCCOCC1 | 105.4 ± 0.3 | 2.9 ± 0.3 |
| OCCC1(CO)CC1 | 106.4 ± 0.4 | 18.3 ± 0.3 |